Isomers by computed energy, kcal/mol (electronic energies, gas phase; best shapes found; from a machine-learned potential, ±0.7 kcal/mol)

isomer,energy
CC(N)(F)C(=O)C1(N)CC1,0
C=C/C(N)=C(\O)C(C)(N)F,0
C=C[C@@H](N)C(=O)[C@](C)(N)F,1
C[C@H]1N[C@H]1C(=O)[C@](C)(N)F,5
C=C[C@H]1N[C@]1(O)[C@](C)(N)F,14